Computed reactions, easiest found (gas phase, electronic energies; relative to separate molecules; machine-learned potential)

reaction, barrier, reaction energy (eV)
C1=CCC=C1.CSCO>>CSCOC1C=CCC1,1.99 ± 0.03,-0.51 ± 0.03
C1=CCC=C1.CSCO>>CSC(O)C1CC=CC1,3.63 ± 0.03,-0.94 ± 0.03
C=[N+]=[N-].OCC(F)F>>C=NNOCC(F)F,2.33 ± 0.02,0.75 ± 0.02
C=[N+]=[N-].OCC(F)F>>N=NCC(O)C(F)F,2.49 ± 0.02,-0.63 ± 0.02
C=[N+]=[N-].OCC(F)F>>C=[N+]([NH-])OCC(F)F,2.76 ± 0.03,1.68 ± 0.02
C=[N+]=[N-].OCC(F)F>>OCC(F)/N=N\CF,2.76 ± 0.03,-0.05 ± 0.02
C=[N+]=[N-].OCc1ccc(C(F)(F)F)cc1>>OC[C@@]12C=CC(C(F)(F)F)=C[C@@H]1N=NC2,1.09 ± 0.05,-0.23 ± 0.05
C=[N+]=[N-].OCc1ccc(C(F)(F)F)cc1>>C#[N+][N-][C@@H]1C=C(C(F)(F)F)C=C[C@H]1CO,2.64 ± 0.05,1.65 ± 0.05
C=[N+]=[N-].OCc1ccc(C(F)(F)F)cc1>>C=NN(O)Cc1ccc(C(F)(F)F)cc1,3.55 ± 0.05,0.39 ± 0.05
C=[N+]=[N-].OCc1ccncc1>>OC[C@@]12C=CN=C[C@@H]1CN=N2,1.05 ± 0.03,-0.38 ± 0.03
C=[N+]=[N-].OCc1ccncc1>>OC[C@@]12C=CN=C[C@@H]1N=NC2,1.07 ± 0.03,-0.20 ± 0.03